Isomers, calculated energies in eV (gas phase, electronic energies; best shapes found; ±0.03 eV)

C=C1CCCC(C)(Cl)/C1=C/N < C=C1CCCC(C)(Cl)/C1=C\N < C=C1CCCC(Cl)C/C1=C\N < CC1=C(CN)CC(Cl)=CCC1 < C=C1CCC[C@@]2(Cl)C[C@@]12CN < C=C[C@@]1(Cl)C[C@@]1(CN)C(=C)C
0.00, 0.08, 0.17, 0.58, 0.76, 1.62